Computed reactant, transition state and product (electronic energies, gas phase; ±0.7 kcal/mol)

C/C=C1/[C@H]2C[C@H](C2)[C@@H]1C → C/C=C1\C(C)=CCC1C

Reactant (Å):
C -0.229 -2.493 1.389
C -0.435 -1.870 0.043
C -0.318 -0.575 -0.244
C -0.577 0.091 -1.566
C -1.422 1.314 -1.106
C -0.098 1.713 -0.414
C 0.606 1.094 -1.647
C 0.054 0.609 0.651
C 1.440 0.555 1.281
H -1.108 -3.064 1.688
H -0.039 -1.746 2.155
H 0.612 -3.188 1.377
H -0.715 -2.541 -0.762
H -0.867 -0.542 -2.400
H -2.290 1.120 -0.477
H -1.674 1.976 -1.933
H 0.098 2.732 -0.089
H 0.535 1.737 -2.523
H 1.616 0.705 -1.537
H -0.695 0.747 1.437
H 1.685 1.514 1.740
H 1.503 -0.210 2.053
H 2.202 0.330 0.537

Transition state (Å), 69 kcal/mol above it:
C 0.461 -2.563 1.041
C -0.083 -1.805 -0.132
C -0.132 -0.488 -0.314
C -0.716 0.237 -1.503
C -1.972 0.869 -0.985
C 1.011 1.526 -0.444
C 0.382 1.305 -1.792
C 0.300 0.709 0.509
C 0.776 0.636 1.940
H -0.292 -3.246 1.435
H 0.781 -1.912 1.847
H 1.315 -3.172 0.738
H -0.482 -2.416 -0.937
H -0.896 -0.406 -2.366
H -2.655 0.258 -0.412
H -2.373 1.757 -1.458
H 1.476 2.462 -0.163
H -0.024 2.232 -2.207
H 1.096 0.908 -2.516
H -0.791 1.230 0.459
H 0.948 1.642 2.322
H 0.041 0.151 2.579
H 1.714 0.088 2.012

Product (Å), at -17 kcal/mol:
C 0.115 -2.485 1.283
C -0.306 -1.661 0.106
C -0.010 -0.387 -0.195
C -0.560 0.294 -1.443
C -2.026 0.668 -1.245
C 0.991 1.683 -0.281
C 0.314 1.552 -1.613
C 0.824 0.605 0.503
C 1.416 0.461 1.869
H -0.754 -2.966 1.734
H 0.616 -1.908 2.052
H 0.789 -3.285 0.969
H -0.932 -2.184 -0.613
H -0.474 -0.369 -2.305
H -2.632 -0.218 -1.060
H -2.420 1.179 -2.124
H 1.577 2.547 0.003
H -0.282 2.430 -1.866
H 1.052 1.429 -2.410
H -2.128 1.334 -0.386
H 1.940 1.375 2.145
H 0.646 0.271 2.616
H 2.128 -0.363 1.912

Bond lengths, start to saddle to product (Å; atoms in order): C5–C6 1.55, 3.10, 3.33; C8–H20 1.09, 1.21, 3.17; C5–H20 2.70, 1.90, 1.09


OCCCC[Cl+][Al-]([Cl])([Cl])[Cl] → C1CC[OH+]C1.[Cl][Al-]([Cl])([Cl])[Cl]

Reactant (Å):
C -0.695 0.168 1.560
C -1.486 -0.056 0.292
Cl -1.215 -1.768 -0.316
C 0.823 0.152 1.392
C 1.383 1.427 0.781
O 0.826 1.739 -0.486
H -1.013 1.146 1.934
H -1.004 -0.568 2.304
H -1.183 0.591 -0.524
H -2.558 -0.016 0.444
H 1.126 -0.711 0.794
H 1.283 0.025 2.374
H 2.473 1.356 0.718
H 1.146 2.274 1.425
H 1.207 1.142 -1.138
Al -0.379 -1.582 -2.522
Cl 1.627 -1.018 -2.216
Cl -0.686 -3.547 -3.128
Cl -1.598 -0.069 -3.283

Transition state (Å), 38 kcal/mol above it:
C -1.003 0.496 1.524
C -1.258 0.596 0.093
Cl -0.288 -1.855 -0.647
C 0.462 0.093 1.880
C 1.449 0.944 1.111
O 1.104 1.026 -0.257
H -1.164 1.495 1.941
H -1.679 -0.229 1.974
H -0.977 1.481 -0.453
H -1.929 -0.080 -0.415
H 0.579 -0.960 1.636
H 0.597 0.222 2.953
H 2.457 0.543 1.237
H 1.442 1.968 1.486
H 1.448 0.284 -0.777
Al -0.295 -1.462 -2.821
Cl 1.506 -0.361 -3.110
Cl -0.367 -3.289 -3.840
Cl -2.006 -0.227 -3.109

Product (Å), at -11 kcal/mol:
C -0.968 1.068 1.543
C -0.922 1.001 0.037
Cl 0.078 -2.471 -0.472
C 0.203 0.174 1.959
C 1.282 0.483 0.938
O 0.539 1.051 -0.219
H -0.824 2.093 1.883
H -1.920 0.705 1.918
H -1.342 1.849 -0.492
H -1.294 0.063 -0.364
H -0.079 -0.872 1.890
H 0.548 0.387 2.968
H 1.813 -0.389 0.570
H 1.967 1.268 1.241
H 0.821 0.606 -1.098
Al 0.006 -1.853 -2.524
Cl 1.494 -0.220 -2.608
Cl 0.543 -3.343 -3.887
Cl -1.864 -0.912 -2.875

Bond lengths, start to saddle to product (Å; atoms in order): C2–Cl3 1.84, 2.74, 3.65; C2–O6 3.03, 2.43, 1.48


C[C@H]1NC[C@H](CN=N)P1N → C[C@H]1NC[C@@H]2CN(N)NP21

Reactant (Å):
C 1.479 -1.531 -1.803
C 0.348 -0.514 -1.663
N -0.876 -1.018 -1.040
C -0.607 -1.310 0.371
C 0.276 -0.166 0.917
C -0.433 0.627 2.009
N 0.476 1.631 2.575
N 0.162 2.824 2.454
P 0.803 0.890 -0.538
N -0.576 1.883 -0.688
H 2.337 -1.083 -2.303
H 1.815 -1.898 -0.832
H 1.149 -2.390 -2.391
H 0.100 -0.099 -2.642
H -1.236 -1.834 -1.521
H -1.554 -1.366 0.908
H -0.092 -2.266 0.513
H 1.192 -0.573 1.346
H -0.696 -0.047 2.827
H -1.341 1.100 1.621
H -0.734 2.916 1.935
H -0.412 2.726 -1.214
H -1.413 1.404 -0.997

Transition state (Å), 71 kcal/mol above it:
C 0.974 -1.349 -2.397
C 0.153 -0.412 -1.511
N -0.830 -1.082 -0.665
C -0.171 -1.623 0.521
C 0.569 -0.433 1.134
C -0.405 0.563 1.766
N 0.065 1.936 1.530
N -1.044 2.880 1.429
P 1.297 0.463 -0.328
N 0.302 1.912 0.080
H 1.681 -0.791 -3.011
H 1.542 -2.067 -1.805
H 0.311 -1.907 -3.060
H -0.349 0.332 -2.135
H -1.330 -1.798 -1.177
H -0.924 -2.014 1.206
H 0.537 -2.432 0.302
H 1.353 -0.745 1.818
H -0.486 0.428 2.842
H -1.391 0.448 1.300
H -1.691 2.622 2.175
H 0.803 2.777 -0.114
H -0.800 2.198 -0.054

Product (Å), at 12 kcal/mol:
C 1.102 -1.379 -2.431
C 0.232 -0.478 -1.556
N -0.765 -1.207 -0.768
C -0.155 -1.686 0.469
C 0.477 -0.449 1.097
C -0.567 0.549 1.581
N -0.017 1.887 1.378
N -0.992 2.912 1.486
P 1.306 0.433 -0.328
N 0.402 1.890 -0.027
H 1.821 -0.792 -3.001
H 1.664 -2.097 -1.831
H 0.481 -1.938 -3.133
H -0.268 0.272 -2.173
H -1.166 -1.969 -1.300
H -0.925 -2.115 1.112
H 0.616 -2.452 0.315
H 1.191 -0.703 1.878
H -0.789 0.433 2.642
H -1.483 0.423 0.991
H -1.131 3.080 2.474
H 1.005 2.699 -0.111
H -1.873 2.595 1.080

Bond lengths, start to saddle to product (Å; atoms in order): N10–H23 1.01, 1.15, 2.63; N7–N10 3.44, 1.47, 1.47; N8–H23 4.05, 1.65, 1.02